Loss of hydrogen sulfide, calculated (gas phase, electronic energies; products apart; closed-shell steps only)

(reaction energy; kcal/mol)
CNC(N)(S)C(C)=O>>CNC(=N)C(C)=O.S  4.0 ± 0.6
CO[C@H](CS)C[C@@H](C)Br>>C=C(CC(C)Br)OC.S  16.1 ± 0.6
CC1=C(SS)CCC(C)O1>>C=C1OC(C)CCC1=S.S  29.0 ± 0.7
CC(S)(S)CC(S)C[SiH3]>>C/C(S)=C\C(S)C[SiH3].S  16.2 ± 0.6
C=C[Si@H]([C@@H](C)S)[C@@](C)(Cl)Br>>C=C[SiH](C=C)C(C)(Cl)Br.S  20.9 ± 0.7
O/C=C\C(O)S>>O=C/C=C/O.S  6.9 ± 0.4
CC(N)C(=C=CS)CCl>>C#C/C(=C\Cl)C(C)N.S  20.3 ± 0.6
N#Cc1ccc(/C=C/C(O)S)cc1>>N#Cc1ccc(/C=C/C=O)cc1.S  9.1 ± 0.9
SC1NC[SiH2]1>>C1=NC[SiH2]1.S  17.1 ± 0.3
CC(N)C(=C=CS)CCl>>C#C/C(=C/Cl)C(C)N.S  22.1 ± 0.6